Substituent effects on [R]CC#N with ammonia (addition), computed (electronic energies, gas phase; relative to separate molecules; closed-shell steps only; lowest routes found; from a machine-learned potential, ±2 kJ/mol)

R = dimethylamino: CN(C)CC#N.N → CN(C)CC(=N)N

R,barrier / kJ/mol,reaction energy / kJ/mol
phenyl,232,-44
carboxymethyl,233,-45
trifluoromethoxy,211,-66
acetamido,213,-63
4-methoxyphenyl,232,-45
cyclobutyl,243,-32
dihydroxyboryl,215,-52
allyl,244,-34
4-methylphenyl,232,-44
dimethylamino,232,-48
4-aminophenyl,232,-44
2-hydroxyethyl,237,-39